Computed reactions, easiest found (gas phase, electronic energies; products apart)

C=NC(Br)C1=CCBC1
→ B/C=C(\C=C)C(Br)N=C: Ea = 165 ± 3 kJ/mol, energy change 109 ± 3 kJ/mol
→ Br/C=C1\CBCC1.C#N: Ea = 210 ± 3 kJ/mol, energy change 30 ± 3 kJ/mol
→ Br[C@]12C=NC[C@H]1CBC2: Ea = 249 ± 9 kJ/mol, energy change -79 ± 3 kJ/mol
→ BrC1=NC[C@H]2CBC[C@@H]12: Ea = 313 ± 3 kJ/mol, energy change -79 ± 3 kJ/mol
→ Br[C@H]1N=C[C@H]2CBC[C@@H]21: Ea = 427 ± 3 kJ/mol, energy change -23 ± 3 kJ/mol